Calculated relative energies of isomers, eV (gas phase, no zero-point energy; best shapes found; machine-learned potential)

CCC(=C=CBr)C(C)=O < C#CC(C)(CBr)C(C)=O < C#CC(Br)(CC)C(C)=O < C#CC(Br)(CC)C(=C)O
0.00, 0.18 ± 0.03, 0.23 ± 0.03, 0.78 ± 0.03

C=CCC(=N)SCC < C=C/C=C(/N)SCC < CCSC1(N)C=CC1
0.00, 0.11 ± 0.02, 0.76 ± 0.02

C=C/C=C(/CC)OC(C)=O < CC[C@@]12C=C(C)O[C@]1(C)O2 < C=C1OC(CC)=CC(C)O1 < C=C(O)OC(C)C=C=CC
0.00, 0.50 ± 0.02, 0.60 ± 0.02, 1.66 ± 0.02

CNC1=NC1=C=O < NCC1=NC1=C=O < O=C1[C@@H]2N1[C@]21CN1 < O=C=C1NC12CN2 < [O-]C#CNC1=[NH+]C1
0.00, 0.15 ± 0.02, 0.46 ± 0.02, 0.76 ± 0.02, 1.11 ± 0.02

N=C(N)CC=O < N[C@@H]1N[C@@H]1C=O < C=CO/N=C\N < NC1C=CON1 < N=C/C=C\ON < N[C@@H]1[C@@H]2CON12
0.00, 1.12 ± 0.02, 1.98 ± 0.02, 2.02 ± 0.02, 2.49 ± 0.02, 3.42 ± 0.02

C=C1C(C)=C[C@H](Cl)[C@@H]1C < C=C/C(C)=C\C(Cl)=C\C < C#C/C(C)=C\C(Cl)CC < C#C/C(C)=C/C(Cl)CC < C=C=C(C)[C@@H]1[C@@H](C)[C@H]1Cl
0.00, 0.82 ± 0.03, 1.42 ± 0.03, 1.51 ± 0.03, 1.84 ± 0.03

C=CC1=NCC(CF)=C1 < C=C(C#N)CC(=C)CF < C=CC#[N+][CH-]C(=C)CF < C=C=C=NCC(=C)CF
0.00, 0.15 ± 0.03, 2.17 ± 0.03, 2.18 ± 0.03

N#CSOC1C=C1 < S=C=NOC1C=C1 < O=NC(=S)C1C=C1
0.00, 1.21 ± 0.02, 1.64 ± 0.02

C#CC(=N)Cl < N=CC#CCl < ClC1=C2[CH-][NH+]12
0.00, 0.38 ± 0.02, 4.15 ± 0.02

C=C1C(C)=CSC1O < C=C(C=O)C(C)C=S < C=C1COSC=C1C < C[C@@H]1C(=C=O)C[C@H]1S < C[C@@H]1C(=S)[C@@]1(C)C=O < C[C@@H]1C2=CO[C@H]1SC2 < C=C(C#[O+])C(C)C[S-]
0.00, 0.57 ± 0.02, 0.77 ± 0.02, 0.94 ± 0.03, 1.12 ± 0.02, 2.05 ± 0.03, 2.59 ± 0.09